Calculated barriers (gas phase, no zero-point energy; relative to the pair in contact; closed-shell steps only; machine-learned potential, ±0.04 eV)

Reactant: Fc1ccc(C2C=CCC2)cc1.[Br-]
Product: Fc1ccc([CH-]CC/C=C\Br)cc1
Barrier: 3.57 eV

---

Reactant: C1=CC(c2ccccc2)CC1.[Cl-]
Product: C=C.Cl/C=C\[CH-]c1ccccc1
Barrier: 4.01 eV